Computed reactant, transition state and product (electronic energies, gas phase; from a machine-learned potential, ±1.8 kJ/mol)

S=CCC1CN1 → C=CCNC=S

Reactant (Å):
S -1.450 0.305 -2.770
C -0.246 0.107 -1.713
C -0.201 -0.938 -0.645
C 0.137 -0.380 0.719
C -0.225 0.994 1.119
N 1.168 0.663 0.764
H 0.622 0.762 -1.746
H 0.578 -1.656 -0.922
H -1.151 -1.470 -0.612
H 0.154 -1.122 1.508
H -0.458 1.180 2.158
H -0.724 1.638 0.408
H 1.722 0.566 1.606

Transition state (Å), 166 kJ/mol above it:
S -0.540 1.367 -2.126
C 0.362 0.279 -1.120
C -0.261 -1.090 -0.539
C -0.036 -0.760 0.882
C -0.508 0.629 1.108
N 0.584 0.903 0.204
H 1.340 0.020 -1.520
H 0.269 -1.964 -0.901
H -1.316 -1.143 -0.788
H 0.657 -1.238 1.556
H -0.328 1.042 2.094
H -1.485 0.888 0.705
H 1.185 1.712 0.318

Product (Å), at -90 kJ/mol:
S 1.545 2.148 -2.413
C 0.682 1.173 -1.419
C -0.778 -1.904 0.373
C 0.064 -0.912 0.657
C -0.351 0.525 0.728
N 0.478 1.379 -0.114
H 0.219 0.258 -1.783
H -0.448 -2.932 0.353
H -1.819 -1.709 0.155
H 1.108 -1.117 0.860
H -0.239 0.893 1.747
H -1.405 0.623 0.458
H 0.870 2.223 0.271

Bond lengths, start to saddle to product (Å; atoms in order): C2-C3 1.49, 1.61, 3.85; C4-N6 1.47, 1.90, 2.45; C2-N6 2.91, 1.48, 1.34